Addition: 10 computed examples (gas phase, electronic energies; relative to separate molecules; closed-shell steps only; from a machine-learned potential)

reaction energy, barrier in kJ/mol
C=C[SiH3].c1cc[nH]c1 → CC([SiH3])n1cccc1: -78 ± 2, 279 ± 2
C=CSC.Oc1ccccc1 → CS[C@H](C)[C@H]1C=CC=CC1=O: -20 ± 3, 131 ± 3
BCC(=O)CF.C=CNCO → BCC(O)(CF)C/C=N/CO: -55 ± 3, 72 ± 3
C=CCO.c1ccoc1 → O/C=C/CC1C=COC1: -42 ± 2, 187 ± 2
C1=CCC=C1.C=Cc1ccc(Cl)cc1 → C=Cc1ccc(Cl)c(C2C=CCC2)c1: -89 ± 4, 207 ± 4
C=CSC.c1c[nH]cn1 → CS[C@H](C)[C@H]1C=NC=N1: -34 ± 3, 182 ± 3
C=CCF.CS → CC(CF)CS: -112 ± 2, 353 ± 2
C=CCC(C)=O.N → CC(=O)CC(C)N: -82 ± 2, 217 ± 2
C=Cc1ccc(C(F)(F)F)cc1.F → C/C=C1/C=CC(C(F)(F)F)=CC1F: 72 ± 4, 244 ± 4
C=CCC=C.CO → C=CCCCOC: -72 ± 1, 231 ± 1